Lowest calculated barriers found (electronic energies, gas phase; reactants and products apart; closed-shell steps only; from a machine-learned potential)

Reactions of CC(CN)c1ccccc1
1. C=C(C)c1ccccc1.N; barrier 3.20 ± 0.03 eV; reaction energy +0.52 ± 0.03 eV  (loss of ammonia)
2. C=N.CCc1ccccc1; barrier 4.40 ± 0.03 eV; reaction energy +0.99 ± 0.03 eV


Reactions of C=CC(N)=O.Cl
1. N/C(O)=C/CCl; barrier 0.45 ± 0.02 eV; reaction energy +0.11 ± 0.02 eV  (addition)
2. C=CC(N)(O)Cl; barrier 0.65 ± 0.02 eV; reaction energy +0.30 ± 0.02 eV  (addition)
3. CC(Cl)C(N)=O; barrier 1.63 ± 0.02 eV; reaction energy -0.86 ± 0.02 eV  (addition)
4. NC(=O)CCCl; barrier 1.82 ± 0.02 eV; reaction energy -0.81 ± 0.02 eV  (addition)
5. N[C@]1(O)C[C@H]1Cl; barrier 1.92 ± 0.02 eV; reaction energy +0.80 ± 0.02 eV


Reactions of CC[C@H](O)S[C@@H]1CO1
1. CCC=O.SC1CO1; barrier 2.18 ± 0.02 eV; reaction energy +0.66 ± 0.02 eV
2. CCC(O)SCC=O; barrier 2.29 ± 0.09 eV; reaction energy -1.01 ± 0.02 eV
3. CCC(O)SC(C)=O; barrier 2.93 ± 0.09 eV; reaction energy -1.71 ± 0.02 eV


Reactions of C=C[SiH3].NN
1. NNCC[SiH3]; barrier 1.84 ± 0.02 eV; reaction energy -0.91 ± 0.02 eV  (addition)
2. CC[SiH2]NN; barrier 2.48 ± 0.02 eV; reaction energy -1.93 ± 0.02 eV
3. NN/C=C/[SiH3].[H][H]; barrier 3.47 ± 0.02 eV; reaction energy +0.25 ± 0.02 eV


Reactions of C/C(N)=C/OC(C)(N)O
1. CC(N)=O.CC(N)C=O; barrier 1.23 ± 0.03 eV; reaction energy -0.20 ± 0.03 eV
2. C/C(N)=C/O.CC(N)=O; barrier 1.25 ± 0.03 eV; reaction energy -0.04 ± 0.03 eV
3. CC(=N)O.CC(N)C=O; barrier 1.54 ± 0.03 eV; reaction energy +0.26 ± 0.03 eV
4. CC(=O)O/C=C(/C)N.N; barrier 1.67 ± 0.03 eV; reaction energy -0.12 ± 0.03 eV  (loss of ammonia)
5. CC(=N)O/C=C(/C)N.O; barrier 2.15 ± 0.03 eV; reaction energy +0.39 ± 0.03 eV  (loss of water)


Reactions of N[SiH2]PC(O)(F)Br
1. Br.N[SiH2]PC(=O)F; barrier 1.00 ± 0.02 eV; reaction energy -0.16 ± 0.02 eV  (loss of hydrogen bromide)
2. Br.N[SiH2]/P=C(\O)F; barrier 1.49 ± 0.02 eV; reaction energy +0.39 ± 0.02 eV  (loss of hydrogen bromide)
3. Br.N[SiH2]/P=C(/O)F; barrier 1.58 ± 0.02 eV; reaction energy +0.69 ± 0.02 eV  (loss of hydrogen bromide)
4. F.N[SiH2]PC(=O)Br; barrier 1.71 ± 0.02 eV; reaction energy -0.17 ± 0.02 eV  (loss of hydrogen fluoride)
5. N[Si@H]1O[C@](F)(Br)P1.[H][H]; barrier 2.05 ± 0.02 eV; reaction energy -0.16 ± 0.02 eV  (loss of hydrogen)
6. F.N[SiH2]/P=C(/O)Br; barrier 2.32 ± 0.02 eV; reaction energy +0.57 ± 0.02 eV  (loss of hydrogen fluoride)
7. F.N[SiH2]/P=C(\O)Br; barrier 2.36 ± 0.02 eV; reaction energy +0.37 ± 0.02 eV  (loss of hydrogen fluoride)


Reactions of C=NCC(F)(/N=C\C)NC
1. C=NCC(/N=C\C)=N/C.F; barrier 1.34 ± 0.03 eV; reaction energy +0.29 ± 0.03 eV  (loss of hydrogen fluoride)
2. C=NCC(C)/N=C(/F)NC; barrier 1.45 ± 0.03 eV; reaction energy -0.40 ± 0.03 eV  ([3,3] sigmatropic shift)
3. C=C[N-]C(F)(CN=C)[NH2+]C; barrier 1.52 ± 0.03 eV; reaction energy +1.20 ± 0.03 eV  ([1,5] hydrogen shift)
4. C=C/N=C(/CN=C)NC.F; barrier 1.56 ± 0.03 eV; reaction energy +0.35 ± 0.03 eV  (loss of hydrogen fluoride)
5. C=C/N=C(/F)CN=C.CN; barrier 1.90 ± 0.03 eV; reaction energy +0.91 ± 0.03 eV  (loss of methylamine)


Reactions of CS[C@H]1C=NCC[C@H]1C
1. C=S.CC1C=CNCC1; barrier 1.96 ± 0.03 eV; reaction energy +1.19 ± 0.03 eV
2. CC1C=CN=CC1.CS; barrier 2.39 ± 0.03 eV; reaction energy +0.86 ± 0.03 eV  (loss of methanethiol)
3. [C-]#[N+]CCC(C)CSC; barrier 3.62 ± 0.03 eV; reaction energy +0.69 ± 0.03 eV